Computed barriers for different R in [R]CC=O with water (addition) (gas phase, electronic energies; relative to separate molecules; lowest routes found; from a machine-learned potential)

R = 4-fluorophenyl: O.O=CCc1ccc(F)cc1 → OC(O)Cc1ccc(F)cc1

| R | barrier (eV) | reaction energy (eV) |
|---|---|---|
| 4-fluorophenyl | 1.53 ± 0.03 | -0.54 ± 0.03 |
| amino | 1.05 ± 0.02 | -0.60 ± 0.02 |
| oxiranyl | 1.42 ± 0.01 | -0.50 ± 0.01 |
| H | 1.59 ± 0.01 | -0.46 ± 0.01 |
| ethyl | 1.60 ± 0.01 | -0.45 ± 0.01 |